Reactions found by calculation (gas phase, electronic energies; products apart; closed-shell steps only; machine-learned potential)

CCC[CH:1]([O:2][CH3:3])[O:4]CC → CCC[CH:1]=[O:2].CC[O:4][CH3:3] (fragmentation): broken C1–O4, O2–C3; formed C3–O4; energy change 11 ± 1 kcal/mol, barrier 77 ± 1 kcal/mol

CO[CH:3]([CH2:2][CH2:1]C)[O:4][CH2:5]C → CO[CH:3]=[O:4].C[CH3:5].C[CH:1]=[CH2:2] (fragmentation): broken C1–H6, C2–C3, O4–C5; formed C5–H6; energy change 14 ± 1 kcal/mol, barrier 93 ± 1 kcal/mol

CCC[CH:1](OC)[O:2][CH2:3]C → CCC[C:1](OC)=[O:2].C[CH3:3] (loss of ethane): broken C1–H4, O2–C3; formed C3–H4; energy change -16 ± 1 kcal/mol, barrier 99 ± 1 kcal/mol

CCC[CH:1](OC)[O:2][CH2:3]C → CCC[C:1]OC.C[CH:3]=[O:2].[H:4][H:5] (fragmentation): broken C1–O2, C1–H4, C3–H5; formed H4–H5; energy change 86 ± 1 kcal/mol, barrier 100 ± 1 kcal/mol

CCC[CH:1](OCC)[O:2][CH3:3] → CCC[C:1](OCC)=[O:2].[CH4:3] (loss of methane): broken C1–H4, O2–C3; formed C3–H4; energy change -21 ± 1 kcal/mol, barrier 108 ± 1 kcal/mol

CCOC(C[CH2:1]C)[O:2][CH3:3] → CCOC(C[CH:1](C)[CH3:3])[OH:2] (rearrangement): broken C1–H4, O2–C3; formed C1–C3, O2–H4; energy change -13 ± 1 kcal/mol, barrier 111 ± 2 kcal/mol

C=C([NH:1]N)[NH:2]CC → C=C([N-:1]N)[NH2+:2]CC ([1,3] hydrogen shift): broken N1–H3; formed N2–H3; energy change 38 ± 1 kcal/mol, barrier 50 ± 1 kcal/mol

NNC(=[CH2:1])[NH:2][CH2:3][CH3:4] → NNC([CH3:1])=[NH:2].[CH2:3]=[CH2:4] (loss of ethylene): broken N2–C3, C4–H5; formed C1–H5; energy change 10 ± 1 kcal/mol, barrier 55 ± 1 kcal/mol

CC[NH:2]C(NN)=[CH2:1] → CC/[N:2]=C(\NN)[CH3:1] ([1,3] hydrogen shift): broken N2–H3; formed C1–H3; energy change -5 ± 1 kcal/mol, barrier 55 ± 1 kcal/mol